Loss of hydrogen: 6 computed examples (gas phase, no zero-point energy; products apart; closed-shell steps only; machine-learned potential, ±0.5 kcal/mol)

reaction energy in kcal/mol
BSC/C(C)=C/C | CC1=C(C)CSB1.[H][H] | -0.6
CCN([SiH3])CC(C)N | CCN1CC(C)N[SiH2]1.[H][H] | -2.3
CC(C)(O)[SiH2]CN | CC1(C)O[SiH]1CN.[H][H] | 18.6
CC(N=O)=C1NCN1 | C=C(N=O)C1=NCN1.[H][H] | 45.2
C/C=C/C(N)=C/N | C/C=C/C(=N)C=N.[H][H] | 32.8
ClC1O[SiH2]1 | O=C=[SiH]Cl.[H][H] | 7.2